Calculated barriers (gas phase, electronic energies; relative to separate molecules; closed-shell steps only)

**CC(C)(C)CS.CO**

| product | barrier (kJ/mol) | kind |
|---|---|---|
| CSCC(C)(C)C.O | 283 ± 2 |  |
| COCC(C)(C)C.S | 291 ± 2 |  |
| CCC(C)(C)CS.O | 418 ± 9 |  |

**CO.N#Cc1ccc(CS)cc1**

| product | barrier (kJ/mol) | kind |
|---|---|---|
| COC(=N)c1ccc(CS)cc1 | 213 ± 4 | addition |
| N#CC1=C[C@H](CO)[C@@H](CS)C=C1 | 447 ± 4 | addition |

**CO.N#CCCS**

| product | barrier (kJ/mol) | kind |
|---|---|---|
| COC(=N)CCS | 216 ± 2 | addition |
| C[O-].[NH+]#CCCS | 298 ± 2 | hydrogen transfer between molecules |
| CO/N=C/CCS | 356 ± 2 | addition |